Calculated reaction energies (electronic energies, gas phase; reactants and products apart; closed-shell steps only)

reactant: C1SCC(=[S:2])C1=[CH2:1]
product: C1SCC2=C1[CH2:1][S:2]2
bonds: formed C1-S2
reaction energy: 9.5 ± 0.5 kcal/mol

reactant: C=C1CS[CH2:1]C1=[S:2]
product: C=C1CS[CH:1]=C1[SH:2]
bonds: broken C1-H3; formed S2-H3
reaction energy: -1.6 ± 0.5 kcal/mol

reactant: C1SC[C:3](=[S:4])[C:2]1=[CH2:1]
product: C1SC[C@:3]23[CH2:1][C@:2]12[S:4]3
bonds: formed C1-C3, C2-S4
reaction energy: 28.6 ± 0.5 kcal/mol

reactant: S=C1C(=[CH2:1])CS[CH2:2]1
product: [S-]C1=C([CH3:1])C[S+]=[CH:2]1
bonds: broken C2-H3; formed C1-H3
reaction energy: 17.0 ± 2.1 kcal/mol

---

reactant: FC(S)OC[SH:1].N[O:2][C:3](=S)Cl
product: FC(S)OC[S:1][C:3](=S)Cl.N[OH:2]
bonds: broken S1-H4, O2-C3; formed S1-C3, H4-O2
reaction energy: 0.6 ± 0.8 kcal/mol

reactant: FC(S)OC[SH:1].NO[C:2](Cl)=[S:3]
product: NO[C@@H:2](Cl)[S:3][S:1]CO[C@H](F)S
bonds: broken S1-H4; formed S1-S3, H4-C2
reaction energy: -16.9 ± 0.8 kcal/mol